Ring closure (ring of 5), calculated (gas phase, electronic energies; ±0.6 kcal/mol)

reaction energy in kcal/mol
C=C(C[SiH3])C(=S)C=N → [SiH3]CC1=C([S-])C=[NH+]C1: -2.7
C=C=C[C@@H](OC)[C@@H](C)N → C=C1[CH-][C@@H](OC)[C@@H](C)[NH2+]1: 20.8
C=C(ONC)C(=C)C(C)=O → C=C1O[NH+](C)C/C1=C(/C)[O-]: 20.4
C=CSC(=C)SCCN → NCCS[C-]1CCC=[S+]1: 14.7
BNCC(N)NO → NC1CN[BH2-][NH+]1O: 0.8